Calculated barriers (gas phase, no zero-point energy; closed-shell steps only; ±0.6 kcal/mol)

CO[C:1]1(CCO)[CH2:2][NH:3]1>>CO/[C:1](CCO)=[N:3]/[CH3:2]
broken C1–C2, N3–H4; formed C2–H4
Ea = 66.8 kcal/mol

C[O:1][C:2]1(CCO)C[NH:3]1>>C[OH:1].OCC[C:2]1=[N:3]C1
broken O1–C2, N3–H4; formed O1–H4
Ea = 66.9 kcal/mol

CO[C:1]1(CCO)[CH2:2][NH:3]1>>CO/[C:1](CCO)=[N:3]\[CH3:2]
broken C1–C2, N3–H4; formed C2–H4
Ea = 68.3 kcal/mol

COC1([CH2:1][CH2:2][OH:3])CN1>>COC1([CH:1]=[CH2:2])CN1.[OH2:3]
broken C1–H4, C2–O3; formed O3–H4
Ea = 74.9 kcal/mol

C[O:1][C:2]1([CH2:3]CO)CN1>>C[OH:1].OC/[CH:3]=[C:2]1/CN1
broken O1–C2, C3–H4; formed O1–H4
Ea = 82.2 kcal/mol

C[O:1][C:2]1(CCO)N[CH2:3]1>>C[OH:1].OCC[C:2]1=[CH:3]N1
broken O1–C2, C3–H4; formed O1–H4
Ea = 87.2 kcal/mol

CCC(C)[C:1](C)([CH3:2])[F:3]>>CCC(C)[C:1](C)=[CH2:2].[FH:3]
broken C1–F3, C2–H4; formed F3–H4
Ea = 57.5 kcal/mol

CC[CH:1](C)[C:2](C)(C)[F:3]>>CC[C:1](C)=[C:2](C)C.[FH:3]
broken C1–H4, C2–F3; formed F3–H4
Ea = 59.7 kcal/mol

CC[CH:1](C)[C:2](C)(F)[CH3:3]>>CC/[C:1](C)=[C:2](\C)F.[CH4:3]
broken C1–H4, C2–C3; formed C3–H4
Ea = 117.9 kcal/mol

O=[C:1]1[CH2:2][C:3]2(CNC(=S)C2)[O:4]1>>O=[C:1]=[O:4].S=C1C[C:3](=[CH2:2])CN1
broken C1–C2, C3–O4
Ea = 38.5 kcal/mol

O=C1CC2(CC(=[S:2])[NH:1]C2)O1>>O=C1CC2(CC([SH:2])=[N:1]C2)O1
broken N1–H3; formed S2–H3
Ea = 40.5 kcal/mol

O=[C:1]1[CH2:2][C:3]2(CNC(=S)C2)[O:4]1>>O=[C:1]=[CH2:2].S=C1C[C:3](=[O:4])CN1
broken C1–O4, C2–C3
Ea = 57.5 kcal/mol

S=C1CC2(CN1)OC(=[O:1])[CH2:2]2>>S=C1CC2(CN1)OC([OH:1])=[CH:2]2
broken C2–H3; formed O1–H3
Ea = 92.7 kcal/mol

CCC(C)(Br)C1=[C:1]2[N-:2][NH+:3]12>>CCC(C)(Br)C([C:1]#[N:2])=[NH:3]
broken C1–N3, N2–N3
Ea = 9.2 kcal/mol

CC[C:1](C)([Br:2])[C:3]1=C2[N-][NH+:4]21>>CC/[C:1](C)=[C:3](\C1=N[NH:4]1)[Br:2]
broken C1–Br2, C3–N4; formed Br2–C3
Ea = 15.1 kcal/mol

C[O:3][CH:2]([O-])/C=[CH:1]\Oc1ccccc1>>C[O:3][CH:1](/C=[CH:2]/[O-])Oc1ccccc1
broken C2–O3; formed C1–O3
Ea = 26.2 kcal/mol

ClC1=C[CH:1]2C(=C1)[CH2:2]2>>ClC1=CC(=[CH2:2])[CH:1]=C1
broken C1–C2
Ea = 0.7 kcal/mol

ClC1=[CH:1][CH:2]2CC2=C1>>ClC1=CC2=[C:2](C2)[CH2:1]1
broken C2–H3; formed C1–H3
Ea = 52.1 kcal/mol

ClC1=[CH:1]C2C(=C1)[CH2:2]2>>ClC1=CC2=[CH:2]C2[CH2:1]1
broken C2–H3; formed C1–H3
Ea = 60.6 kcal/mol